Calculated reactions (gas phase, no zero-point energy; closed-shell steps only)

Reactions of CC(=O)N/N=C/C=C/C(F)F
* CC(=N)O.N#C/C=C/C(F)F, Ea = 230 ± 3 kJ/mol
* C/C([O-])=N/[NH+]=C/C=C/C(F)F, Ea = 275 ± 3 kJ/mol  ([1,2] hydrogen shift)
* C=C(O)N/N=C/C=C/C(F)F, Ea = 285 ± 3 kJ/mol  ([1,3] hydrogen shift)
* CC(=O)NN/C=C\C=C(F)F, Ea = 315 ± 3 kJ/mol  ([1,5] hydrogen shift)
* C.O=C=N/N=C/C=C/C(F)F, Ea = 362 ± 3 kJ/mol  (loss of methane)

Reactions of CN(C)/C=C/C=N\C(F)F
* CN(C)C(F)/C=C\N=C\F, Ea = 140 ± 3 kJ/mol  ([1,5] shift of a group)
* CN(C)/C=C/[C]NC(F)F, Ea = 336 ± 3 kJ/mol  ([1,2] hydrogen shift)

Reactions of CC(C)(C)/N=C/C=C/C1CO1
* CC(C)(C)N1C=C[C@H]1[C@@H]1CO1, Ea = 201 ± 3 kJ/mol  (ring closure (ring of 4))
* CC(C)(C)/N=C/C/C=C\C=O, Ea = 253 ± 9 kJ/mol
* CC(=O)/C=C/C=N/C(C)(C)C, Ea = 270 ± 9 kJ/mol
* CC(C)(C)/N=C/C=C=CCO, Ea = 306 ± 3 kJ/mol
* CC(C)C.N#C/C=C/C1CO1, Ea = 327 ± 9 kJ/mol

Reactions of C/C=C/C=N/CCO
* C/C=C/C1NCCO1, Ea = 222 ± 2 kJ/mol
* C=NC/C=C/C.C=O, Ea = 235 ± 2 kJ/mol  (loss of formaldehyde)
* C=C/C=C\NCCO, Ea = 297 ± 2 kJ/mol  ([1,5] hydrogen shift)
* CC=C=CNCCO, Ea = 304 ± 2 kJ/mol  ([1,3] hydrogen shift)
* C=C/N=C/C=C/C.O, Ea = 323 ± 2 kJ/mol  (loss of water)
* CC/C=C\N1CC1O, Ea = 326 ± 2 kJ/mol
* CC/C=C/N=C/CO, Ea = 373 ± 3 kJ/mol  ([1,5] hydrogen shift)

Reactions of C#CC/C=C\C=N/C(F)(F)F
* C#CCC(F)/C=C\N=C(F)F, Ea = 226 ± 3 kJ/mol  ([1,5] shift of a group)
* C=C1CC1C=C=NC(F)(F)F, Ea = 248 ± 3 kJ/mol
* FC(F)(F)NC1C=C=CC=C1, Ea = 294 ± 9 kJ/mol

Reactions of CN(C)/C=C/C=N/S
* C[N+](C)=C/C=C/N[S-], Ea = 198 ± 2 kJ/mol  ([1,2] hydrogen shift)
* CN(C)/C=C/C#N.S, Ea = 260 ± 9 kJ/mol  (loss of hydrogen sulfide)
* CN(C)C/C=C\N=S, Ea = 264 ± 2 kJ/mol  ([1,5] hydrogen shift)
* CN(C)C=C=CNS, Ea = 286 ± 3 kJ/mol  ([1,3] hydrogen shift)
* CN1CC1/C=C\NS, Ea = 297 ± 2 kJ/mol